[1,3] hydrogen shift, calculated reaction energy (gas phase, no zero-point energy; closed-shell steps only; machine-learned potential, ±0.6 kcal/mol)

(reaction energy; kcal/mol)
CN(C)CC(=O)COC(F)(F)F | CN(C)C/C(O)=C\OC(F)(F)F | 5.9
C=C(CC)C(=C)NC | C=C(CC)/C(C)=N\C | -0.8
CS(=O)CC(=O)CCF | C[S+](O)/C=C(\[O-])CCF | 20.2
CC(=C=C(N)S)C(C)N | C/C(=C/C(N)=S)C(C)N | -31.8
CCCC(=O)Cc1ccncc1 | CC/C=C(\O)Cc1ccncc1 | 10.6
CC(=O)CC(F)(F)F | C/C(O)=C/C(F)(F)F | 7.5
CCC(CC)C(C)N=N | CCC(CC)/C(C)=N/N | -9.3
CC1=C=CNC(=N)C1 | CC1=CC=NC(=N)C1 | -40.6
C#CCCC(=O)CCC(C)=O | C#CCC/C(O)=C/CC(C)=O | 9.1
O=C(O)CCC(=O)CBr | O=C(O)CC/C(O)=C\Br | 10.4